Isomers by computed energy, kJ/mol (electronic energies, gas phase; best shapes found; ±3 kJ/mol)

| isomer | energy |
|---|---|
| N#C/C(=N/SN)N1OS1 | 0 |
| N#C/C(=N/N1OS1)SN | 53 |
| NSN=C=C=NN1OS1 | 236 |

| isomer | energy |
|---|---|
| CC#CC1CSCS1 | 0 |
| CC=C=CCSC=S | 42 |
| [CH2-][S+]1CC(C#CC)S1 | 185 |

| isomer | energy |
|---|---|
| CS/C(=C\CF)C(=O)CC=N | 0 |
| CS/C(=C/CF)C(=O)CC=N | 7 |
| CSC(/C=C\F)=C(/O)CC=N | 20 |

| isomer | energy |
|---|---|
| CCC1CCN[SiH2]N1 | 0 |
| CCC(CC=N)N[SiH3] | 141 |
| CCC(/C=C/N)N[SiH3] | 146 |
| CCC1CCNN1[SiH3] | 199 |

| isomer | energy |
|---|---|
| C[C@H]1[C@H](O)CN2CC=N[C@@H]12 | 0 |
| C/C=C(\O)CN1C=NCC1 | 29 |
| C[C@@H](C=O)[C@@H]1N=CCN1C | 40 |
| CCC1N=CCN1CC=O | 41 |
| C=CC(O)CN1C=NCC1 | 63 |
| C[C@@H]1/C=N/C/C=N\C[C@H]1O | 115 |
| C[C@@H]1[C-]2[NH+]=CCN2C[C@H]1O | 188 |

| isomer | energy |
|---|---|
| C[C@@H]1CB[C@@H](N)CC1 | 0 |
| C[C@@H]1CB[C@H](CN)C1 | 14 |
| BCC(C)C/C=C/N | 57 |
| BCC(C)CCC=N | 98 |